Calculated reactions (gas phase, no zero-point energy; relative to separate molecules; closed-shell steps only; machine-learned potential)

C=P(C)(C)C.CC(C)CS
→ CC(CS)CC[PH](C)(C)C: barrier 396 ± 3 kJ/mol


C#CC(C)(CN)/N=C/C=S
→ C=C=C(C)/N=C/C=S.C=N: barrier 193 ± 3 kJ/mol
→ C=C=C(C)CN.N#CC=S: barrier 193 ± 3 kJ/mol
→ C#C/C(C)=N/CC=S.C=N: barrier 208 ± 3 kJ/mol
→ CC1(/N=C/C=S)C=CNC1: barrier 346 ± 3 kJ/mol


CCC1(NC)CON1
→ C=O.CCC(=N)NC: barrier 186 ± 9 kJ/mol
→ CCC1=NOC1.CN: barrier 236 ± 2 kJ/mol


C=CC=C.[SiH3]CS
→ C/C=C\CSC[SiH3]: barrier 127 ± 2 kJ/mol
→ C=CCCSC[SiH3]: barrier 199 ± 3 kJ/mol
→ C=C[C@@H](C)[C@H]([SiH3])S: barrier 200 ± 9 kJ/mol
→ C/C=C/C[SiH2]CS: barrier 218 ± 2 kJ/mol
→ C=CCC[SiH2]CS: barrier 237 ± 2 kJ/mol
→ C=CCCC([SiH3])S: barrier 332 ± 2 kJ/mol


C[C@@H](F)[C@H]1CC(=C=C=O)O1
→ C=CC(C)F.O=C=C=C=O: barrier 182 ± 3 kJ/mol
→ C=C=C=C=O.CC(F)C=O: barrier 264 ± 3 kJ/mol
→ C[C@@H](F)[C@H]1C=C(C=C=O)O1: barrier 320 ± 3 kJ/mol


C[C@@H]1CC=C[C@H]1Cl
→ CC1C=CC=C1.Cl: barrier 173 ± 2 kJ/mol
→ CC1=CC=CC1.Cl: barrier 194 ± 2 kJ/mol
→ Cl[C@@H]1C[C@H]2C[C@@H]1C2: barrier 332 ± 9 kJ/mol


O=C1CCOC(O)=N1
→ O=C1CCOC(=O)N1: barrier 130 ± 2 kJ/mol
→ C=C.O=C=NC(=O)O: barrier 184 ± 2 kJ/mol
→ O=C=NC(=O)CCO: barrier 206 ± 2 kJ/mol
→ C=CC(=O)NC(=O)O: barrier 335 ± 2 kJ/mol


N#CCS.Nc1ccccc1
→ N=C1C=CC=CC1C(=N)CS: barrier 147 ± 3 kJ/mol
→ NC1=C[C@@H]2C=C[C@H]1N=C2CS: barrier 186 ± 3 kJ/mol
→ N[C@]12C=C[C@H](C=C1)N=C2CS: barrier 189 ± 3 kJ/mol
→ N=C1C=CC=CC1/N=C/CS: barrier 231 ± 3 kJ/mol
→ NC1=CC=CC(N=C=CS)C1: barrier 238 ± 3 kJ/mol
→ N#C[C@@H](S)[C@H]1C=C[C@H](N)C=C1: barrier 299 ± 3 kJ/mol


COCCS.c1ccoc1
→ COCCSC1C=CCO1: barrier 174 ± 3 kJ/mol
→ COCCSC1CC=CO1: barrier 215 ± 3 kJ/mol
→ COC[C@@H](S)[C@@H]1C=CCO1: barrier 290 ± 3 kJ/mol


OCS.[SiH4]
→ [H][H].[SiH3]OCS: barrier 166 ± 1 kJ/mol
→ OCS[SiH3].[H][H]: barrier 211 ± 1 kJ/mol
→ OC([SiH3])S.[H][H]: barrier 336 ± 2 kJ/mol


CC/C(N)=C(\O)CN
→ C=C(O)C(=N)CC.N: barrier 168 ± 2 kJ/mol
→ CC[C@@]1(N)O[C@@H]1CN: barrier 245 ± 2 kJ/mol
→ CCC(=N)C(O)CN: barrier 273 ± 2 kJ/mol
→ CCC(N)=C=CN.O: barrier 353 ± 2 kJ/mol


CN[Si@@H]1CC[C@H]1C
→ CCC(C)/[SiH]=N/C: barrier 303 ± 2 kJ/mol
→ CCCC/[SiH]=N/C: barrier 304 ± 2 kJ/mol
→ C=C(C)[SiH](C)NC: barrier 336 ± 9 kJ/mol